Computed reactions, easiest found (gas phase, no zero-point energy; products apart; ±0.4 kcal/mol)

# C=C(C)[C@@H](C)[C@@H](C)C=O
* C=C1C[C@@H](O)[C@H](C)[C@@H]1C, Ea = 43.9 kcal/mol, ΔE -5.6 kcal/mol
* C/C=C\OC/C(C)=C\C, Ea = 54.1 kcal/mol, ΔE 17.3 kcal/mol
* C/C=C/O.C=CC(=C)C, Ea = 59.6 kcal/mol, ΔE 29.1 kcal/mol
* CC1=COC(C)(C)C1C, Ea = 61.1 kcal/mol, ΔE -7.8 kcal/mol
* C=C1COC[C@H](C)[C@@H]1C, Ea = 61.5 kcal/mol, ΔE 0.4 kcal/mol
* C=C(C)/C(C)=C\C.C=O, Ea = 71.7 kcal/mol, ΔE 28.7 kcal/mol
* C=CC(C)C(=C)C.C=O, Ea = 82.5 kcal/mol, ΔE 32.1 kcal/mol